Calculated relative energies of isomers, kJ/mol (gas phase, no zero-point energy; best shapes found; from a machine-learned potential, ±2 kJ/mol)

| isomer | energy |
|---|---|
| OC(F)[SiH2]CN=C=S | 0 |
| OC1[SiH2]CN1C(F)=S | 29 |
| O=C[SiH2]C/N=C(\F)S | 65 |
| OC1[SiH-]C[NH+]1C(F)=S | 256 |